Calculated reactions, lowest barriers found (gas phase, electronic energies; reactants and products apart; closed-shell steps only; machine-learned potential)

**CNC(=O)F.NCCSC=S**

| product | barrier (kcal/mol) | reaction energy (kcal/mol) |
|---|---|---|
| CNC(=O)NCCSC=S.F | 28.1 ± 0.8 | -5.6 ± 0.8 |
| C/N=C(/F)OSCSCCN | 66.0 ± 0.8 | 32.5 ± 0.8 |
| CN[C@](O)(F)[C@H](CN)SC=S | 73.4 ± 0.8 | 3.4 ± 0.8 |

---

**BCN(C)C(C)(C)CO**

| product | barrier (kcal/mol) | reaction energy (kcal/mol) |
|---|---|---|
| C=[N+]([BH2-]C)C(C)(C)CO | 55.3 ± 0.7 | -20.9 ± 0.6 |
| BC.C=NC(C)(C)CO | 86.1 ± 2.1 | 8.4 ± 0.6 |
| BCN(C)C(C)C.C=O | 93.7 ± 0.6 | 21.7 ± 0.6 |

---

**CONC1=C(S)N(N)CC1**

| product | barrier (kcal/mol) | reaction energy (kcal/mol) |
|---|---|---|
| CO.N=C1CCN(N)C1=S | 16.2 ± 0.7 | -45.2 ± 0.7 |
| CONC1=C([S-])[NH+](N)CC1 | 31.9 ± 0.7 | 6.6 ± 0.7 |
| CONC1=C(S)N=CC1.N | 69.5 ± 0.7 | -13.5 ± 0.7 |

---

**BOCC=N.CC(O)CS**

| product | barrier (kcal/mol) | reaction energy (kcal/mol) |
|---|---|---|
| BOC/C=N/CC(C)O.S | 72.1 ± 0.7 | 3.0 ± 0.7 |
| BOCCNSCC(C)O | 74.2 ± 0.7 | -7.3 ± 0.7 |

---

**CN/N=C(\C)OC#CF**

| product | barrier (kcal/mol) | reaction energy (kcal/mol) |
|---|---|---|
| C=C=NNC.O=C=CF | 48.3 ± 0.7 | -3.0 ± 0.6 |

---

**C#CN1NC(C)=C1NC**

| product | barrier (kcal/mol) | reaction energy (kcal/mol) |
|---|---|---|
| C#C/N=C(\NC)C(C)=N | 17.0 ± 0.6 | -55.3 ± 0.7 |
| C#C/N=C(/NC)C(C)=N | 24.8 ± 0.7 | -56.4 ± 0.7 |
| C#C[N-]NC(C)=C=[NH+]C | 27.6 ± 0.7 | 16.9 ± 0.8 |
| C#CN1[N-]C(C)/C1=[NH+]\C | 48.1 ± 0.7 | 23.6 ± 0.7 |